Loss of carbon monoxide, calculated reaction energy (gas phase, no zero-point energy; products apart; closed-shell steps only; ±0.7 kcal/mol)

reaction energy in kcal/mol
O=CC1(C(=O)C(=O)F)CC1 | O=CC1(C(=O)F)CC1.[C-]#[O+] | -5.5
CN/N=C/C(=O)C(=O)F | CN/N=C/C(=O)F.[C-]#[O+] | -1.7
CC(C)(CO)C1=C([C]O)N1 | CC(C)(CO)C1=CN1.[C-]#[O+] | -45.8
O=NC#COC1CO1 | O=CC[C]N=O.[C-]#[O+] | -73.3
C=C(C)C(C)(C=O)C(F)(Br)Br | C=C(C)C(C)C(F)(Br)Br.[C-]#[O+] | -4.0
O=CC1(C(=O)C(=O)F)CC1 | O=C=C(C=O)CCF.[C-]#[O+] | +3.8